Computed reactions, easiest found (gas phase, no zero-point energy; products apart; closed-shell steps only)

O/C=C1\OCCCCC1O
  C=CCCC(O)C(=O)CO   barrier 198 ± 2 kJ/mol, ΔE 1 ± 2 kJ/mol
  CCCCC(O)C(=O)C=O   barrier 285 ± 9 kJ/mol, ΔE -14 ± 2 kJ/mol
  CCCCO/C(C=O)=C\O   barrier 376 ± 2 kJ/mol, ΔE 25 ± 2 kJ/mol

CN(C)C1C(=O)C=C1O
  CN(C)/C=C(\O)C=C=O   barrier 119 ± 3 kJ/mol, ΔE -1 ± 3 kJ/mol  (ring opening)
  CN(C)C1C(=O)CC1=O   barrier 298 ± 3 kJ/mol, ΔE -4 ± 3 kJ/mol
  C[N+]1(C)CC(=O)C=C1[O-]   barrier 318 ± 3 kJ/mol, ΔE -101 ± 3 kJ/mol

COC(C)(C)C(C)C#CN
  C=C(C)OC.CC=C=CN   barrier 265 ± 3 kJ/mol, ΔE 74 ± 3 kJ/mol
  COC(C)(C)C(C)C=C=N   barrier 316 ± 3 kJ/mol, ΔE -44 ± 3 kJ/mol
  COC(C)(C)C=C=C(C)N   barrier 341 ± 9 kJ/mol, ΔE -16 ± 3 kJ/mol  ([1,3] shift of a group)
  C.CO/C(C)=C(\C)C#CN   barrier 444 ± 3 kJ/mol, ΔE 64 ± 3 kJ/mol  (loss of methane)

CC(C)(CCl)C(O)O
  CC(C)(C=O)CCl.O   barrier 200 ± 2 kJ/mol, ΔE 50 ± 2 kJ/mol  (loss of water)
  CC1(C)COC1O.Cl   barrier 290 ± 2 kJ/mol, ΔE 117 ± 2 kJ/mol  (loss of hydrogen chloride)
  CC(C)(Cl)CC(O)O   barrier 315 ± 2 kJ/mol, ΔE -3 ± 2 kJ/mol
  CC(C)CCl.O=CO   barrier 353 ± 2 kJ/mol, ΔE 12 ± 2 kJ/mol  (loss of formic acid)